Calculated reactions and barriers (electronic energies, gas phase; reactants and products apart)

reactant: CP(C)C1=C[C:2](=O)[O:1]C1=O.C[NH2:3]
product: CP(C)/C(=C/[C:2](=O)[NH:3]C)C(=O)[OH:1]
bonds: broken O1–C2, N3–H4; formed O1–H4, C2–N3
reaction energy: -15.0 ± 0.8 kcal/mol
barrier: 20.2 ± 0.8 kcal/mol

reactant: CP(C)[C:2]1=CC(=O)O[C:1]1=O.C[NH2:3]
product: CP(C)/[CH:2]=C/C(=O)O[C:1](=O)[NH:3]C
bonds: broken C1–C2, N3–H4; formed C1–N3, C2–H4
reaction energy: -10.8 ± 0.8 kcal/mol
barrier: 58.1 ± 0.8 kcal/mol

reactant: CP(C)C1=[CH:2]C(=O)OC1=[O:1].C[NH2:3]
product: CP(C)C1=C([OH:1])OC(=O)[CH:2]1[NH:3]C
bonds: broken N3–H4; formed O1–H4, C2–N3
reaction energy: 3.3 ± 0.8 kcal/mol
barrier: 66.2 ± 0.9 kcal/mol

reactant: CP(C)[C:2]1=CC(=[O:1])OC1=O.C[NH2:3]
product: CP(C)[C:2]1([NH:3]C)C=C([OH:1])OC1=O
bonds: broken N3–H4; formed O1–H4, C2–N3
reaction energy: 4.6 ± 0.9 kcal/mol
barrier: 67.2 ± 0.9 kcal/mol

* * *

reactant: CCC(=[C:1]=C(C)[NH2:2])[CH:3]=[O:4]
product: CCC1=[C:1](C(C)=[NH:2])[CH:3]1[OH:4]
bonds: broken N2–H5; formed C1–C3, O4–H5
reaction energy: 21.8 ± 0.6 kcal/mol
barrier: 43.3 ± 0.6 kcal/mol

reactant: CCC(C=O)=[C:1]=C(C)[NH2:2]
product: CC/C(C=O)=[CH:1]/C(C)=[NH:2]
bonds: broken N2–H3; formed C1–H3
reaction energy: -12.9 ± 0.6 kcal/mol
barrier: 52.7 ± 0.6 kcal/mol

reactant: C[C:4](N)=C=[C:3](C=O)[CH2:2][CH3:1]
product: C[CH:4](N)C#[C:3]C=O.[CH2:1]=[CH2:2]
bonds: broken C1–H5, C2–C3; formed C4–H5
reaction energy: 38.4 ± 0.6 kcal/mol
barrier: 63.8 ± 0.6 kcal/mol

reactant: CC(N)=[C:2]=C(C=[O:3])[CH2:1]C
product: C/C(N)=[C:2]1\C(=C\[OH:3])[CH:1]1C
bonds: broken C1–H4; formed C1–C2, O3–H4
reaction energy: 21.5 ± 0.6 kcal/mol
barrier: 71.0 ± 2.1 kcal/mol

* * *

reactant: C=C1[CH-][N+]#[C:2][CH2:1]1
product: C=C1C=N[CH:2]=[CH:1]1
bonds: broken C1–H3; formed C2–H3
reaction energy: -64.7 ± 2.0 kcal/mol
barrier: 15.1 ± 2.0 kcal/mol